Easiest reactions found, calculated (gas phase, electronic energies; machine-learned potential, ±1.8 kJ/mol)

Start: C=C/C=C\COC(C=C)CC
→ C=CC(CC)O/C=C\C=C/C: barrier 157 kJ/mol, energy change -28 kJ/mol